Computed reactions, easiest found (gas phase, no zero-point energy; products apart; machine-learned potential, ±0.6 kcal/mol)

{"reactant": "CCCC(O)(Br)OC", "reactions_kcal_mol": [{"product": "Br.CCCC(=O)OC", "reaction_energy": -4, "barrier": 12, "type": "loss of hydrogen bromide"}, {"product": "CCCC(=O)Br.CO", "reaction_energy": 7, "barrier": 43, "type": "loss of methanol"}, {"product": "CBr.CCCC(=O)O", "reaction_energy": -11, "barrier": 55, "type": "loss of bromomethane"}, {"product": "CC/C=C(/Br)OC.O", "reaction_energy": 24, "barrier": 74, "type": "loss of water"}, {"product": "CCC.COC(=O)Br", "reaction_energy": 4, "barrier": 87}]}

* * *

{"reactant": "CCC1=CCN=N1", "reactions_kcal_mol": [{"product": "CCC1=NN=CC1", "reaction_energy": -5, "barrier": 27, "type": "[1,5] hydrogen shift"}, {"product": "CCc1cc[nH]n1", "reaction_energy": -25, "barrier": 28, "type": "[1,5] hydrogen shift"}]}

* * *

{"reactant": "CO[C@H](O)[C@@H](C)CC(=N)CN", "reactions_kcal_mol": [{"product": "CC(C=O)CC(=N)CN.CO", "reaction_energy": 16, "barrier": 50, "type": "loss of methanol"}, {"product": "C=N.CO[C@H](O)[C@@H](C)C[C]N", "reaction_energy": 61, "barrier": 63}]}

* * *

{"reactant": "C[SiH2][C@](O)(OCO)[C@H](N)S", "reactions_kcal_mol": [{"product": "C[SiH2][C@](O)(OCO)[C@H]([NH3+])[S-]", "reaction_energy": 17, "barrier": 38, "type": "[1,3] hydrogen shift"}]}